Calculated reactions, lowest barriers found (gas phase, electronic energies; products apart; machine-learned potential)

**CC1=C=C(C)C(C)(C)CO1**
- C=O.CC#CC(C)=C(C)C: barrier 34.6 ± 0.5 kcal/mol, ΔE +6.4 ± 0.5 kcal/mol
- CC#CC(C)C(C)(C)C=O: barrier 50.6 ± 0.4 kcal/mol, ΔE -20.0 ± 0.4 kcal/mol
- CC=C=C(C)C(C)(C)C=O: barrier 65.1 ± 0.4 kcal/mol, ΔE -20.0 ± 0.4 kcal/mol
- CC#CC(C)(C=O)C(C)C: barrier 70.6 ± 0.4 kcal/mol, ΔE -18.8 ± 0.4 kcal/mol

* * *

**CC(=O)C(C)C(=O)S**
- C/C=C(\C)O.O=C=S: barrier 23.7 ± 0.6 kcal/mol, ΔE +3.7 ± 0.6 kcal/mol
- CC(=O)C(C)C(O)=S: barrier 31.1 ± 0.6 kcal/mol, ΔE +2.2 ± 0.6 kcal/mol
- C/C(O)=C(\C)C(=O)S: barrier 60.8 ± 0.6 kcal/mol, ΔE -2.0 ± 0.6 kcal/mol
- C/C=C(\O)S.C=C=O: barrier 62.0 ± 0.6 kcal/mol, ΔE +43.8 ± 0.6 kcal/mol
- C=C1O[C@@](O)(S)[C@@H]1C: barrier 63.9 ± 0.6 kcal/mol, ΔE +31.0 ± 0.6 kcal/mol

* * *

**C#C/C=C/C1CP1**
- C#CC=C=CCP: barrier 50.1 ± 0.5 kcal/mol, ΔE +18.2 ± 0.5 kcal/mol
- C#C/C=C/CC=P: barrier 55.7 ± 0.5 kcal/mol, ΔE +5.8 ± 0.5 kcal/mol
- C#C[C@@H]1P[C@H]1C=C: barrier 60.5 ± 2.1 kcal/mol, ΔE +3.2 ± 0.5 kcal/mol